Easiest reactions found, calculated (electronic energies, gas phase; products apart; machine-learned potential)

# C=C(CNC)N(C)CO
  C=C(CNC)NC.C=O   energy change 0.84 ± 0.03 eV, barrier 2.10 ± 0.03 eV  (loss of formaldehyde)
  C/N=C(\C)CNC.C=O   energy change 0.83 ± 0.03 eV, barrier 2.20 ± 0.03 eV  (loss of formaldehyde)
  CNCC1COCN1C   energy change 0.07 ± 0.03 eV, barrier 3.81 ± 0.03 eV

* * *

# CO/C(C=O)=C(/CO)C1CO1
  CO/C(=C/O)[C@@]1([C@@H]2CO2)CO1   energy change 0.76 ± 0.02 eV, barrier 1.70 ± 0.02 eV
  CO/C(C=O)=C(/CO)C(C)=O   energy change -1.17 ± 0.02 eV, barrier 2.67 ± 0.09 eV
  COC1=CO[C@@H](O)[C@H]1[C@@H]1CO1   energy change -0.24 ± 0.02 eV, barrier 2.93 ± 0.02 eV
  COC(=C=O)/C(=C\CO)CO   energy change -0.01 ± 0.02 eV, barrier 2.96 ± 0.02 eV
  CO[C@@H](C=O)[C@]1([C@H]2CO2)CO1   energy change 0.66 ± 0.02 eV, barrier 3.14 ± 0.02 eV
  C=C(C(=C=O)OC)C1CO1.O   energy change 0.91 ± 0.02 eV, barrier 3.30 ± 0.09 eV  (loss of water)

* * *

# CNC(=O)C#CCO
  C/N=C(/O)C#CCO   energy change 0.53 ± 0.02 eV, barrier 1.99 ± 0.02 eV  ([1,3] hydrogen shift)
  CNC(O)=C=C1CO1   energy change 1.81 ± 0.02 eV, barrier 2.24 ± 0.02 eV
  CNC(O)=C=C=CO   energy change 1.17 ± 0.02 eV, barrier 2.32 ± 0.02 eV  ([1,5] hydrogen shift)
  CN.O=C=C=C=CO   energy change 2.07 ± 0.02 eV, barrier 3.04 ± 0.03 eV  (loss of methylamine)
  C#CCO.CN=C=O   energy change 0.78 ± 0.02 eV, barrier 3.16 ± 0.02 eV
  CNC(=O)/C=C1\CO1   energy change -0.01 ± 0.02 eV, barrier 3.49 ± 0.02 eV
  C#CC(=O)NC.C=O   energy change 0.89 ± 0.02 eV, barrier 3.74 ± 0.02 eV  (loss of formaldehyde)

* * *

# CO[C@@]12C[C@@H]1OC(=O)O2
  C=C(C=O)OC.O=C=O   energy change -0.79 ± 0.02 eV, barrier 1.91 ± 0.02 eV  (loss of carbon dioxide)
  COC(=O)C1CC(=O)O1   energy change -0.97 ± 0.02 eV, barrier 2.75 ± 0.02 eV
  COC1=CC1OC(=O)O   energy change 1.00 ± 0.02 eV, barrier 3.05 ± 0.02 eV
  CO.O=C1OC2=CC2O1   energy change 3.15 ± 0.02 eV, barrier 3.72 ± 0.02 eV  (loss of methanol)